Addition, calculated (gas phase, electronic energies; relative to separate molecules; closed-shell steps only; machine-learned potential, ±0.04 eV)

barrier, reaction energy in eV
C#CC(C)=O.CCO/C=N/O>>CCOC(/C=C/C(C)=O)N=O  1.50  -0.95
CCO.O=C1C=C(Br)C(=O)O1>>CCO[C@H]1C(=O)OC(=O)[C@@H]1Br  1.99  -0.51
BC.CC(=O)OC1=CC(=O)OC1=O>>CBOC1=C(OC(C)=O)CC(=O)O1  2.30  -1.69
O=C1C=C(S)C(=O)O1.c1cc[nH]c1>>O=C1OC(=O)[C@H]([C@@H]2CC=CN2)C1=S  0.98  0.25
BNC(=O)OC.N=c1ocno1>>B/N=C(\OC)OC1(N)OC=NO1  1.30  0.65
CNC.CSC1=CC(=O)OC1=O>>CSC1(N(C)C)CC(=O)OC1=O  3.61  -0.74
Br.CC1=CC(=O)OC1=O>>C[C@H]1C(=O)OC(=O)[C@@H]1Br  2.07  -0.47
CSC1=C(Br)N1.O=C1CNN1F>>CS[C@]1([C@@]2(O)CNN2F)N=C1Br  0.25  -2.00
CC1(F)OCP1.O=C1C/C1=C\Cl>>OC1=C([C@H](Cl)C[C@@]2(F)OCP2)C1  2.64  -0.51
CC(=O)NC1=CC(=O)OC1=O.N>>CC(=O)NC1(N)CC(=O)OC1=O  2.26  -0.44